Calculated relative energies of isomers, kcal/mol (gas phase, no zero-point energy; best shapes found)

isomer,energy
O=C1CCCC(Cl)C1,0
C=CCCCC(=O)Cl,17 ± 1
ClC1=CCCCCO1,26 ± 1
C=CCCC(Cl)C=O,29 ± 1
C=CCC/C=C(/O)Cl,37 ± 1

isomer,energy
CC1=C[SiH2]OC1,0
CC#C[SiH2]OC,23 ± 1
CO[SiH2]C1=CC1,51 ± 1
CC=C=[SiH]OC,51 ± 1

isomer,energy
CO[C@@H]1CO[Si@@H](C(=O)O)O1,0
COC1(C(=O)O)CO[SiH2]O1,5 ± 1
COC(=O)CO[SiH2]C(=O)O,20 ± 1
COC(=O)CO[SiH]=C(O)O,60 ± 1

isomer,energy
OC1CO[SiH2]O1,0
O=CCO[SiH2]O,1 ± 1
O=C(O)CO[SiH3],23 ± 1
OC(O)=CO[SiH3],46 ± 1

isomer,energy
C=CN=C=NCCOC,0
COC/C=N/C1=NCC1,6 ± 1
COC/C=N\C1=NCC1,7 ± 1
COCC/N=C1/CC=N1,7 ± 1
COC1CN1C1=NCC1,16 ± 1

isomer,energy
CCC(C)O[SiH3],0
CC(C)CO[SiH3],2 ± 1
CC(CO)C[SiH3],26 ± 1

isomer,energy
O=CS[C@@H]1CO[Si@H](F)O1,0
O=C1OCC(O[SiH2]F)S1,22 ± 1
O=COCC(=S)O[SiH2]F,30 ± 1
O=CSC(C=O)O[SiH2]F,42 ± 1
O=C([S-])OC/C=[O+]/[SiH2]F,90 ± 2

isomer,energy
C=CCC1COC1=O,0
CC1CC(=C=O)CO1,7 ± 1
C=CCC(=C=O)CO,17 ± 1
O=C1C[C@@H]2C[C@]12CO,18 ± 1
C=CCOC#CCO,58 ± 1

isomer,energy
CCC(Cl)N(CC)CCl,0
CCC(Cl)N(C)CCCl,2 ± 1
CCN(CCl)C(C)CCl,2 ± 1
CC[C-](Cl)[NH+](CC)CCl,60 ± 1

isomer,energy
CC[Si](C)(C)O[SiH3],0
C[Si](C)(C)C[SiH2]O,14 ± 1
C[Si](C)(C)CO[SiH3],43 ± 1
C[Si](C)(CO)C[SiH3],63 ± 1